Calculated start, saddle point and product (electronic energies, gas phase; ±3 kJ/mol)

CCC(C)C(=O)C1[BH2-][S+]1C → CCC(C)C(=O)CBSC

Start (Å)
B 0.244 -2.359 -0.101
C 0.972 -1.068 0.435
S -0.582 -1.313 1.405
C 0.096 -2.089 2.883
C 1.018 0.217 -0.324
O 2.050 0.856 -0.348
C -0.195 0.662 -1.124
C 0.097 0.404 -2.603
C -0.486 2.138 -0.870
C -0.862 2.438 0.574
H 0.607 -3.420 0.302
H -0.453 -2.267 -1.061
H 1.826 -1.170 1.095
H 0.793 -2.869 2.591
H 0.587 -1.339 3.497
H -0.739 -2.525 3.424
H -1.062 0.067 -0.827
H -0.761 0.693 -3.209
H 0.312 -0.647 -2.790
H 0.959 0.993 -2.914
H -1.296 2.443 -1.536
H 0.397 2.712 -1.153
H -0.046 2.186 1.251
H -1.739 1.866 0.878
H -1.088 3.494 0.709

Saddle point (Å), 188 kJ/mol above the start
B 0.046 -2.521 0.108
C 1.107 -1.488 -0.210
S -0.984 -1.695 1.501
C 0.229 -1.519 2.836
C 0.858 -0.019 -0.178
O 1.595 0.587 0.581
C -0.179 0.610 -1.073
C 0.264 0.408 -2.527
C -0.395 2.082 -0.749
C -1.028 2.328 0.614
H 0.339 -3.672 0.218
H -0.689 -2.260 -0.856
H 2.168 -1.697 -0.363
H 0.825 -2.424 2.917
H 0.871 -0.655 2.682
H -0.341 -1.384 3.753
H -1.106 0.054 -0.915
H -0.504 0.782 -3.200
H 0.428 -0.645 -2.760
H 1.187 0.953 -2.727
H -1.035 2.497 -1.531
H 0.562 2.602 -0.815
H -0.368 2.001 1.415
H -1.969 1.787 0.711
H -1.231 3.389 0.755

Product (Å), -104 kJ/mol from the start
B -0.409 -1.972 0.819
C 0.815 -1.512 -0.072
S -0.416 -1.960 2.578
C 1.238 -1.395 3.067
C 0.726 -0.011 -0.242
O 1.375 0.748 0.449
C -0.213 0.499 -1.322
C 0.595 0.634 -2.615
C -0.858 1.820 -0.924
C -1.788 1.687 0.274
H -1.445 -2.307 0.338
H 0.741 -1.985 -1.054
H 1.775 -1.748 0.383
H 1.969 -2.174 2.869
H 1.501 -0.486 2.533
H 1.202 -1.202 4.135
H -0.988 -0.258 -1.472
H -0.057 0.929 -3.436
H 1.083 -0.301 -2.889
H 1.364 1.398 -2.494
H -1.413 2.204 -1.783
H -0.067 2.537 -0.705
H -1.250 1.322 1.149
H -2.600 0.989 0.064
H -2.230 2.646 0.534

Changing bonds at start, saddle and product (Å; atoms numbered as listed): B1–H12 1.19, 1.24, 2.20; C2–S3 1.85, 2.71, 2.96; C2–H12 2.39, 2.06, 1.09


CC(=O)C1C=C(C)CC1 → C=C1O[C@@]2(C)CC[C@@H]1C2

Start (Å)
C 0.591 -0.915 -2.673
C -0.046 0.194 -1.871
O 0.127 1.358 -2.157
C -0.873 -0.232 -0.665
C 0.027 -0.913 0.346
C 0.293 -0.116 1.386
C 1.191 -0.414 2.538
C -0.416 1.208 1.249
C -1.437 0.954 0.129
H -0.095 -1.751 -2.804
H 1.460 -1.287 -2.128
H 0.914 -0.532 -3.636
H -1.654 -0.904 -1.030
H 0.442 -1.901 0.201
H 1.609 -1.417 2.470
H 0.648 -0.329 3.480
H 2.012 0.301 2.579
H 0.301 1.986 0.973
H -0.886 1.521 2.181
H -2.390 0.659 0.567
H -1.597 1.822 -0.505

Saddle point (Å), 282 kJ/mol above the start
C 0.670 -0.717 -2.525
C -0.240 0.273 -1.989
O -0.301 1.426 -2.392
C -1.008 -0.217 -0.761
C 0.044 -0.972 0.073
C 0.289 -0.188 1.255
C 1.324 -0.504 2.268
C -0.353 1.156 1.130
C -1.497 0.929 0.132
H 0.418 -1.766 -2.472
H 0.984 -0.948 -0.630
H 1.435 -0.404 -3.221
H -1.823 -0.861 -1.094
H -0.105 -2.043 0.220
H 1.536 -1.572 2.307
H 1.020 -0.169 3.260
H 2.264 0.011 2.036
H 0.368 1.882 0.730
H -0.683 1.545 2.093
H -2.394 0.622 0.669
H -1.728 1.810 -0.462

Product (Å), +20 kJ/mol from the start
C 0.336 -0.344 -2.775
C 0.201 -0.317 -1.452
O 1.134 0.250 -0.615
C -0.914 -0.822 -0.582
C -0.102 -1.231 0.654
C 0.605 0.121 0.733
C 1.729 0.308 1.709
C -0.568 1.106 0.827
C -1.653 0.426 -0.050
H -0.426 -0.810 -3.377
H 0.592 -2.049 0.476
H 1.197 0.093 -3.257
H -1.543 -1.569 -1.054
H -0.722 -1.434 1.527
H 2.515 -0.423 1.528
H 1.361 0.186 2.727
H 2.153 1.305 1.612
H -0.265 2.079 0.445
H -0.891 1.227 1.860
H -2.511 0.122 0.550
H -2.006 1.062 -0.857

Changing bonds at start, saddle and product (Å; atoms numbered as listed): C1–H11 1.09, 1.93, 3.68; O3–C6 3.84, 4.03, 1.45; C5–H11 2.88, 1.17, 1.09